Isomers, calculated energies in eV (gas phase, no zero-point energy; best shapes found; from a machine-learned potential, ±0.03 eV)

isomer,energy
C[C@@H]([C@@H](Cl)N(C)C)[Si@@](C)(N)O,0.00
C[C@H](O[Si@@H](C)N)[C@@H](Cl)N(C)C,0.79
CO[Si@@H](N)[C@@H](C)[C@@H](Cl)N(C)C,1.24
C[C@@H]([C@@H](Cl)N(C)C)[Si@@H](C)ON,3.28
[CH2-][NH+](C)C(Cl)C(C)[SiH](C)ON,6.28

isomer,energy
C1C[C@H]2CC[C@@H]1S2,0.00
SC1CC=CCC1,0.44
C1C[C@@H]2C[C@H](C1)S2,0.60
C=CCCC(=C)S,1.38
C=CCCCC=S,1.40

isomer,energy
CN(C)[C@@H]1CCC=C[C@@H]1N,0.00
CN(C)[C@@H]1CC[C@H]2C[C@@H]1N2,0.61
CN(C)CCC/C=C\C=N,0.62

isomer,energy
C[C@@]1(O)C=CC[C@H]1Cl,0.00
CC(=O)/C=C\CCCl,0.18
C[C@@]12O[C@@H]1CC[C@H]2Cl,0.30

isomer,energy
O=[N+]([O-])C1CC=CCC1,0.00
[O-]/[N+](O)=C1/CC=CCC1,0.54
C=CC1CCC=[N+]([O-])O1,1.25

isomer,energy
CC(=O)N[C@@H]1C=CCC[C@@H]1O,0.00
C=C1N[C@H]2[C@@H](O)CCC[C@H]2O1,0.77
C=CCCC(O)/C=N/C(C)=O,1.28

isomer,energy
CC1CCC(C=O)=N1,0.00
CC1=N/C(=C\O)CC1,0.04
C=C(C=O)N=C(C)C,0.62
CC1=[NH+]/C(=C/[O-])CC1,1.02

isomer,energy
CN[C@@H](C=O)NS[C@@H](C)Cl,0.00
CNN[C@@H](C=O)S[C@@H](C)Cl,0.55
CNN/C(=C\O)SC(C)Cl,0.56
CNN/C(=C/O)SC(C)Cl,0.78

isomer,energy
CS(=O)(=O)[C@@H]1CCC=C[C@H]1[N+](=O)[O-],0.00
CS(=O)(=O)C1CCC=C/C1=[N+](/[O-])O,0.41
CS(=O)(=O)/C=C\C=C/CCON=O,1.12

isomer,energy
CC(C)C(=N)CSS,0.00
C[C@@H]1CC[C@@]1(N)SS,0.27
C=C(C)C(N)CSS,0.40
C[C@@H]1C[C@@]1(N)CSS,0.56
C[C@@H]1[CH-][C@@]1([NH3+])CSS,3.55